Calculated relative energies of isomers, kcal/mol (electronic energies, gas phase; best shapes found; machine-learned potential, ±0.4 kcal/mol)

isomer,energy
COC1=C(C)CCCC1,0.0
C=C1OCCCCC1C,2.9
C=CCC(C)C(=C)OC,18.8
C=CCC/C(=C\C)OC,20.8
C=C[C@H]1[C@H](C)[C@@]1(C)OC,28.0

---

isomer,energy
C=C1[C@H](C)[C@H](C)S[C@@]1(C)F,0.0
C#C[C@](C)(F)S[C@@H](C)CC,37.9
C=C1C[C@@]1(F)S[C@@H](C)CC,44.8
CCC1CC[C-]2[S+]1C2(C)F,59.8